Lowest calculated barriers found (gas phase, no zero-point energy; products apart; closed-shell steps only)

Reactions of O=C1CCCC1CO
→ C=O.OC1=CCCC1: barrier 171 ± 1 kJ/mol; ΔE 140 ± 1 kJ/mol
→ O[C@]12CCC[C@H]1CO2: barrier 222 ± 1 kJ/mol; ΔE 58 ± 1 kJ/mol
→ OCC1=C(O)CCC1: barrier 253 ± 1 kJ/mol; ΔE 43 ± 1 kJ/mol
→ O=C[C@H]1CCC[C@@H]1O: barrier 255 ± 1 kJ/mol; ΔE 29 ± 1 kJ/mol
→ C=C1CCCC1=O.O: barrier 269 ± 1 kJ/mol; ΔE 51 ± 1 kJ/mol
→ O[C@]12CCC[C@@H]1CO2: barrier 296 ± 2 kJ/mol; ΔE 191 ± 1 kJ/mol
→ OCC1CCC=C1O: barrier 318 ± 1 kJ/mol; ΔE 47 ± 1 kJ/mol
→ O=CCCC/C=C/O: barrier 320 ± 1 kJ/mol; ΔE 95 ± 1 kJ/mol
→ CCCC1COC1=O: barrier 346 ± 1 kJ/mol; ΔE 28 ± 1 kJ/mol
→ CCCC(=C=O)CO: barrier 353 ± 1 kJ/mol; ΔE 100 ± 1 kJ/mol
→ C=O.O=C1CCCC1: barrier 389 ± 1 kJ/mol; ΔE 92 ± 1 kJ/mol
→ O=C1CCCCC1O: barrier 460 ± 1 kJ/mol; ΔE -22 ± 1 kJ/mol

Reactions of O=C1CCCC1Cl
→ Cl.O=C1C=CCC1: barrier 247 ± 2 kJ/mol; ΔE 47 ± 2 kJ/mol
→ Cl[C@]12CCC[C@H]1O2: barrier 269 ± 2 kJ/mol; ΔE 87 ± 2 kJ/mol
→ O=C1CCC(Cl)C1: barrier 296 ± 2 kJ/mol; ΔE -13 ± 2 kJ/mol
→ OC1=CCCC1Cl: barrier 315 ± 2 kJ/mol; ΔE 33 ± 2 kJ/mol
→ OC1=C(Cl)CCC1: barrier 328 ± 2 kJ/mol; ΔE 29 ± 2 kJ/mol
→ CCCC(Cl)=C=O: barrier 351 ± 2 kJ/mol; ΔE 112 ± 2 kJ/mol
→ O=C=CCCCCl: barrier 369 ± 2 kJ/mol; ΔE 84 ± 2 kJ/mol
→ O=CCC/C=C/Cl: barrier 378 ± 2 kJ/mol; ΔE 90 ± 2 kJ/mol
→ C=CC/C(O)=C\Cl: barrier 380 ± 9 kJ/mol; ΔE 121 ± 2 kJ/mol
→ C=CC(Cl)C(=C)O: barrier 384 ± 9 kJ/mol; ΔE 115 ± 2 kJ/mol
→ O[C@]12CC[C@H]1[C@H]2Cl: barrier 437 ± 2 kJ/mol; ΔE 174 ± 2 kJ/mol